Calculated reactions, lowest barriers found (gas phase, electronic energies; relative to separate molecules; machine-learned potential)

reaction, reaction energy, barrier (kcal/mol)
CCc1ccco1.O=C=C=C=CCl -> CC[C@]12C=C[C@H](O1)/C(=C\Cl)C2=C=O | -33 ± 1 | 6 ± 1
CCc1ccco1.O=C=C=C=CCl -> CCC1=CC(C(=C=O)C#CCl)CO1 | -11 ± 1 | 39 ± 1
CCc1ccco1.O=C=C=C=CCl -> C/C=C1\C=C[C@H]([C@@H](Cl)C#CC=O)O1 | -16 ± 1 | 43 ± 2